Calculated start, saddle point and product (gas phase, electronic energies; from a machine-learned potential, ±0.6 kcal/mol)

CCC(=C/C#N)/C=N/C → C=N/C=C(\C=C=N)CC ([1,7] hydrogen shift)

19
reactant, positions in Å
C -1.037 1.156 1.920
C -0.478 1.735 0.621
C 0.386 0.749 -0.108
C -0.291 -0.467 -0.598
N 0.298 -1.588 -0.654
C -0.452 -2.711 -1.174
C 1.694 0.981 -0.310
C 2.578 0.133 -1.045
N 3.364 -0.461 -1.655
H -1.610 0.249 1.731
H -0.229 0.902 2.604
H -1.692 1.873 2.411
H -1.307 2.020 -0.034
H 0.092 2.640 0.826
H -1.339 -0.344 -0.899
H 0.073 -3.101 -2.045
H -1.479 -2.453 -1.453
H -0.467 -3.500 -0.424
H 2.141 1.891 0.068

19
transition state, 52.3 kcal/mol above the reactant
C -0.819 1.604 2.169
C -0.657 1.738 0.654
C 0.047 0.547 0.074
C -0.643 -0.523 -0.552
N -0.068 -1.717 -0.517
C -0.059 -2.576 -1.539
C 1.429 0.388 0.090
C 1.900 -0.439 -0.922
N 2.089 -1.048 -1.928
H -1.377 0.703 2.416
H 0.151 1.543 2.657
H -1.351 2.463 2.576
H -1.641 1.821 0.189
H -0.113 2.652 0.419
H -1.580 -0.357 -1.086
H 1.308 -2.010 -1.919
H -0.656 -2.397 -2.436
H 0.179 -3.605 -1.300
H 2.109 0.920 0.740

19
product, 23.4 kcal/mol relative to the reactant
C -0.623 1.720 1.992
C -0.670 1.656 0.466
C -0.028 0.412 -0.078
C -0.789 -0.553 -0.634
N -0.238 -1.750 -1.081
C -1.010 -2.569 -1.682
C 1.423 0.330 0.064
C 2.221 -0.511 -0.570
N 3.029 -1.138 -1.235
H -1.149 0.871 2.426
H 0.403 1.700 2.360
H -1.088 2.635 2.354
H -1.708 1.694 0.133
H -0.169 2.532 0.050
H -1.864 -0.407 -0.730
H 3.268 -2.064 -0.893
H -2.066 -2.356 -1.868
H -0.610 -3.516 -2.025
H 1.912 1.021 0.737

Changing bonds at start, saddle and product (Å; atoms numbered as listed): C6-H16 1.09, 1.53, 4.38; N9-H16 4.24, 1.24, 1.02


C=COC(C)/C(C)=C/C → C/C=C(\C)C(C)CC=O ([3,3] sigmatropic shift)

23
reactant, positions in Å
C -2.334 0.092 -1.338
C -2.290 1.078 -0.440
O -1.204 1.665 0.114
C 0.082 1.193 -0.298
C 1.069 2.236 0.190
C 0.386 -0.181 0.259
C -0.062 -0.425 1.667
C 1.054 -1.050 -0.507
C 1.536 -2.418 -0.140
H -3.301 -0.240 -1.680
H -1.455 -0.398 -1.726
H -3.193 1.533 -0.056
H 0.102 1.153 -1.392
H 2.074 1.968 -0.131
H 0.811 3.212 -0.217
H 1.051 2.300 1.276
H 0.260 -1.392 2.039
H 0.322 0.344 2.338
H -1.151 -0.381 1.725
H 1.285 -0.735 -1.523
H 1.302 -2.683 0.887
H 2.618 -2.485 -0.266
H 1.093 -3.170 -0.793

23
transition state, 33.2 kcal/mol above the reactant
C -1.728 -0.376 -1.404
C -1.851 0.660 -0.504
O -1.136 1.716 -0.544
C 0.815 1.304 -0.296
C 1.136 2.532 0.484
C 0.718 0.015 0.229
C 0.470 -0.200 1.691
C 0.433 -0.994 -0.678
C 0.213 -2.426 -0.296
H -2.352 -1.253 -1.303
H -1.262 -0.195 -2.361
H -2.472 0.495 0.387
H 1.004 1.365 -1.360
H 2.218 2.625 0.604
H 0.775 3.409 -0.049
H 0.676 2.520 1.468
H 0.801 -1.184 2.013
H 0.980 0.541 2.302
H -0.604 -0.124 1.902
H 0.722 -0.813 -1.704
H -0.444 -2.517 0.566
H 1.165 -2.899 -0.043
H -0.226 -2.985 -1.119

23
product, -11.5 kcal/mol relative to the reactant
C -1.464 -0.251 -1.296
C -2.552 0.012 -0.295
O -3.122 1.071 -0.177
C 1.574 0.964 -0.402
C 2.391 2.043 0.235
C 0.571 0.258 0.135
C 0.088 0.424 1.549
C -0.133 -0.779 -0.718
C -0.308 -2.117 0.000
H -1.855 -1.009 -1.983
H -1.294 0.668 -1.855
H -2.847 -0.842 0.341
H 1.832 0.740 -1.434
H 3.454 1.809 0.162
H 2.239 2.992 -0.280
H 2.155 2.190 1.284
H 0.282 -0.476 2.133
H 0.570 1.257 2.050
H -0.987 0.604 1.584
H 0.506 -0.955 -1.586
H -0.966 -2.039 0.864
H 0.653 -2.488 0.352
H -0.732 -2.860 -0.676

Changing bonds at start, saddle and product (Å; atoms numbered as listed): O3-C4 1.43, 2.01, 4.70; C1-C8 3.67, 2.36, 1.54


CC1=NC2(Cl)CN=C2O1 → C=Nc1oc(C)nc1Cl (ring opening)

14
reactant, positions in Å
C 2.276 0.891 0.283
C 0.880 0.412 0.258
N 0.461 -0.759 0.580
C -0.995 -0.670 0.513
Cl -1.700 -0.778 2.125
C -1.892 -1.217 -0.640
N -1.844 0.162 -1.299
C -1.135 0.543 -0.304
O -0.048 1.366 -0.194
H 2.585 1.188 -0.717
H 2.350 1.763 0.930
H 2.917 0.099 0.653
H -2.880 -1.552 -0.339
H -1.392 -1.931 -1.288

14
transition state, 20.4 kcal/mol above the reactant
C 2.381 0.918 0.286
C 1.003 0.386 0.303
N 0.589 -0.694 0.870
C -0.809 -0.694 0.649
Cl -1.756 -1.000 2.075
C -2.207 -1.113 -0.835
N -2.099 0.274 -1.015
C -1.060 0.392 -0.250
O 0.066 1.153 -0.371
H 2.727 1.033 -0.739
H 2.400 1.899 0.759
H 3.031 0.238 0.825
H -3.176 -1.550 -0.613
H -1.507 -1.724 -1.385

14
product, -33.4 kcal/mol relative to the reactant
C 2.501 1.163 0.181
C 1.246 0.389 0.298
N 0.967 -0.549 1.152
C -0.315 -0.919 0.824
Cl -1.118 -2.151 1.683
C -2.932 -0.771 -0.788
N -1.888 -0.071 -1.020
C -0.775 -0.186 -0.230
O 0.253 0.664 -0.567
H 2.923 1.053 -0.817
H 2.314 2.221 0.355
H 3.208 0.794 0.917
H -3.775 -0.637 -1.454
H -3.025 -1.483 0.026

Bond lengths, start to saddle to product (Å; atoms in order): C4-C6 1.56, 2.08, 3.08